Lowest calculated barriers found (electronic energies, gas phase; products apart; closed-shell steps only; ±2 kJ/mol)

reactant: C=C(C)[C@@H]1CN[C@H]1C
product: C=CNCC=C(C)C
reaction energy: -25 kJ/mol
barrier: 250 kJ/mol

reactant: C=C(C)[C@@H]1CN[C@H]1C
product: C=CC(CN)C(=C)C
reaction energy: -19 kJ/mol
barrier: 284 kJ/mol

reactant: C=C(C)[C@@H]1CN[C@H]1C
product: C=CC(=C)C.CC=N
reaction energy: +31 kJ/mol
barrier: 308 kJ/mol

reactant: C=C(C)[C@@H]1CN[C@H]1C
product: C[C@H]1[C@H]2CN1C2(C)C
reaction energy: +150 kJ/mol
barrier: 429 kJ/mol